Computed reactions and barriers (electronic energies, gas phase; products apart)

reactant: CC[C:1](C)([NH2:2])[O:3]CF
product: CC[C:1](C)=[NH:2].FC[OH:3]
bonds: broken C1–O3, N2–H4; formed O3–H4
barrier: 178 ± 2 kJ/mol
reaction energy: 71 ± 2 kJ/mol

reactant: CC(OCF)([CH2:1]C)[NH2:2]
product: CC(OCF)([CH-:1]C)[NH3+:2]
bonds: broken C1–H3; formed N2–H3
barrier: 333 ± 2 kJ/mol
reaction energy: 329 ± 3 kJ/mol

reactant: C[CH2:1][C:2](C)(OCF)[NH2:3]
product: C/[CH:1]=[C:2](/C)OCF.[NH3:3]
bonds: broken C1–H4, C2–N3; formed N3–H4
barrier: 342 ± 2 kJ/mol
reaction energy: 84 ± 2 kJ/mol

reactant: CC[C:1](OCF)([CH3:2])[NH2:3]
product: CC[C:1](OCF)=[NH:3].[CH4:2]
bonds: broken C1–C2, N3–H4; formed C2–H4
barrier: 378 ± 9 kJ/mol
reaction energy: 45 ± 2 kJ/mol

---

reactant: C[C:1]12CPC1=N[CH2:2]2
product: C[C:1]1=C(N=[CH2:2])PC1
bonds: broken C1–C2
barrier: 99 ± 2 kJ/mol
reaction energy: -121 ± 2 kJ/mol

reactant: C[C:1]12CN=[C:2]1[PH:3][CH2:4]2
product: C[C:1](CN=[C:2]=[PH:3])=[CH2:4]
bonds: broken C1–C2, P3–C4
barrier: 128 ± 2 kJ/mol
reaction energy: -103 ± 2 kJ/mol

reactant: CC12C[N:1]=C1[PH:2]C2
product: CC12C[NH:1]C1=[P:2]C2
bonds: broken P2–H3; formed N1–H3
barrier: 231 ± 2 kJ/mol
reaction energy: -10 ± 2 kJ/mol